Computed reactions, easiest found (gas phase, electronic energies; products apart; closed-shell steps only; from a machine-learned potential)

product, reaction energy, barrier (kJ/mol)

CSCC(F)F
CS/C=C/F.F	92 ± 2	287 ± 2  (loss of hydrogen fluoride)
CS/C=C\F.F	92 ± 2	291 ± 2  (loss of hydrogen fluoride)
CSC(F)CF	41 ± 2	315 ± 2
C[S+](F)C[CH-]F	372 ± 9	391 ± 9  ([1,3] shift of a group)


FCSCCl
C=S.FCCl	107 ± 2	353 ± 8